Calculated reactions, lowest barriers found (gas phase, electronic energies; reactants and products apart; from a machine-learned potential)

{"reactant": "FCC1[C@@H]2O[C@@H]12", "reactions_kcal_mol": [{"product": "O=C/C=C/CF", "barrier": 19.4, "reaction_energy": -56.6, "error": 0.4}]}
{"reactant": "C=CCONC.OCC#CCl", "reactions_kcal_mol": [{"product": "CNO/C=C\\C/C(Cl)=C/CO", "barrier": 26.6, "reaction_energy": -51.4, "error": 0.8, "type": "addition"}, {"product": "CNOCC(C)C(Cl)=C=CO", "barrier": 30.8, "reaction_energy": -38.8, "error": 0.8, "type": "addition"}, {"product": "CNOCC(C)OCC#CCl", "barrier": 48.7, "reaction_energy": -18.8, "error": 0.8, "type": "addition"}]}
{"reactant": "CO/C(C#CN)=C/C(C)=C/N", "reactions_kcal_mol": [{"product": "C/C(C=C=C=CN)=C\\N.C=O", "barrier": 51.9, "reaction_energy": 13.2, "error": 0.9, "type": "loss of formaldehyde"}, {"product": "COC(=C=C(C)N)C=C=CN", "barrier": 77.7, "reaction_energy": 10.2, "error": 0.8, "type": "[1,5] shift of a group"}]}
{"reactant": "CC#CCN(N)CO", "reactions_kcal_mol": [{"product": "C=C=CC.N/N=C\\O", "barrier": 46.8, "reaction_energy": 4.6, "error": 0.6}, {"product": "C=O.CC#CCNN", "barrier": 47.9, "reaction_energy": 20.9, "error": 0.6, "type": "loss of formaldehyde"}, {"product": "C/C=C1\\CN(N)CO1", "barrier": 68.1, "reaction_energy": -20.7, "error": 0.6}, {"product": "CC1=CCN(N)CO1", "barrier": 83.4, "reaction_energy": -27.5, "error": 0.6}]}
{"reactant": "CC(F)N(OC(=O)Br)C1=CN1", "reactions_kcal_mol": [{"product": "CC(F)/N=C(/C=N)OC(=O)Br", "barrier": 6.3, "reaction_energy": -98.7, "error": 0.8}, {"product": "CC(F)/N=C1C=N\\1.O=C(O)Br", "barrier": 11.5, "reaction_energy": -54.2, "error": 2.1}]}
{"reactant": "CO[C@@H]1[C@@H](C)[C@](C)(C=S)[C@@H]1O", "reactions_kcal_mol": [{"product": "CO[C@@H](C=O)[C@@H](C)/C(C)=C/S", "barrier": 30.6, "reaction_energy": -7.0, "error": 0.8}, {"product": "C=C1[C@@H](OC)[C@@H](O)[C@@]1(C)CS", "barrier": 58.2, "reaction_energy": 2.7, "error": 0.8}, {"product": "C=C1[C@H](C)[C@@H](OC)[C@H]1O.C=S", "barrier": 66.4, "reaction_energy": 33.4, "error": 2.1}, {"product": "CO[C@@H](C=O)[C@@H](C)[C@H](C)C=S", "barrier": 77.0, "reaction_energy": -6.7, "error": 0.8}]}